Calculated reactions and barriers (electronic energies, gas phase; reactants and products apart; machine-learned potential)

CO[NH:1][CH:2]1C(=S)C[NH:3]1 → CO/[N:1]=[CH:2]/C(=S)C[NH2:3] (rearrangement): broken N1–H4, C2–N3; formed N3–H4; barrier 148 ± 2 kJ/mol; energy change -100 ± 2 kJ/mol

C[O:1][NH:2][CH:3]1NC[C:4]1=S → C[O:1][C:4](=S)CN[CH:3]=[NH:2] (rearrangement): broken O1–N2, C3–C4; formed O1–C4; barrier 196 ± 2 kJ/mol; energy change -270 ± 2 kJ/mol

CO[NH:1][CH:2]1NC[C:3]1=S → CO/[N:1]=[CH:2]/NC[CH:3]=S (rearrangement): broken N1–H4, C2–C3; formed C3–H4; barrier 210 ± 2 kJ/mol; energy change -72 ± 2 kJ/mol

C[O:1][NH:2][CH:3]1NCC1=S → C[OH:1].S=C1CN[C:3]1=[NH:2] (loss of methanol): broken O1–N2, C3–H4; formed O1–H4; barrier 233 ± 2 kJ/mol; energy change -126 ± 2 kJ/mol

CONC1[NH:1]C[C:2]1=[S:3] → CON[C@H]1[N:1]2C[C@@:2]12[SH:3] (rearrangement): broken N1–H4; formed N1–C2, S3–H4; barrier 236 ± 2 kJ/mol; energy change 92 ± 2 kJ/mol

---

C#CC(=C)[C:1](CCC)([OH:2])[O:3]C → C#CC(=C)[C:1](CCC)=[O:2].C[OH:3] (loss of methanol): broken C1–O3, O2–H4; formed O3–H4; barrier 180 ± 2 kJ/mol; energy change 41 ± 2 kJ/mol

C#CC(=[CH2:1])[C:2](O)(CCC)[O:3][CH3:4] → C#C/C([CH3:1])=[C:2](/O)CCC.[O:3]=[CH2:4] (loss of formaldehyde): broken C2–O3, C4–H5; formed C1–H5; barrier 194 ± 2 kJ/mol; energy change 48 ± 2 kJ/mol

C=C(C(O)(C[CH2:3]C)OC)[C:2]#[CH:1] → C=C1[C@@](O)(OC)C[C@H:3](C)[C:2]1=[CH2:1] (rearrangement): broken C3–H4; formed C1–H4, C2–C3; barrier 282 ± 9 kJ/mol; energy change -126 ± 2 kJ/mol

C=C(C(CCC)(OC)[OH:3])[C:2]#[CH:1] → C=C1C(CCC)(OC)[O:3][C:2]1=[CH2:1] (rearrangement): broken O3–H4; formed C1–H4, C2–O3; barrier 338 ± 2 kJ/mol; energy change -36 ± 2 kJ/mol

---

C[C:1](F)=[O:2].OP(O)([OH:3])=[O:4] → C[C:1](F)([OH:2])[O:4]P(O)(O)=[O:3] (addition): broken O3–H5; formed C1–O4, O2–H5; barrier 35 ± 3 kJ/mol; energy change -30 ± 3 kJ/mol

---

C[N:2](N=[CH2:1])[O:3]/C(O)=[N:4]/C → C/[N:2]=N/[CH2:1][N:4](C)C(O)=[O:3] ([3,3] sigmatropic shift): broken N2–O3; formed C1–N4; barrier 95 ± 3 kJ/mol; energy change -246 ± 3 kJ/mol

C=N[N:1]([CH3:2])[O:3]/C(O)=[N:4]/C → C=N[N:1]=[CH2:2].C[NH:4]C(O)=[O:3] (fragmentation): broken N1–O3, C2–H5; formed N4–H5; barrier 105 ± 3 kJ/mol; energy change -185 ± 3 kJ/mol